Calculated relative energies of isomers, kcal/mol (gas phase, electronic energies; best shapes found; from a machine-learned potential, ±0.8 kcal/mol)

CSCOC(=O)CC(=O)CCl  0.0
CS(=O)COC(=O)/C=C/CCl  27.0
C[S+]1[CH-]OC(=O)CC(CCl)O1  50.9
[CH2-][S+]1COC(=O)CC(CCl)O1  51.8
[CH2-][S+](O)COC(=O)/C=C/CCl  53.7
C[S+](O)[CH-]OC(=O)/C=C/CCl  54.2
C[S+]1[CH-]OC(=O)C(CCCl)O1  67.8
CS(=O)COC(O)=C=CCCl  67.8